Calculated reactions, lowest barriers found (gas phase, electronic energies; products apart; closed-shell steps only; from a machine-learned potential, ±0.6 kcal/mol)

reaction, barrier, reaction energy (kcal/mol)
COC(=O)BCC1CO1 -> COBCC1CO1.[C-]#[O+] | 13 | -21
COC(=O)BCC1CO1 -> COC(=O)B/C=C/CO | 48 | -14
C=C=C[C@H](Cl)[C@@H](OC)ONC -> C=C=C[C@H](Cl)[C@H](O)OC.C=N | 61 | -20